Calculated reaction energies (gas phase, no zero-point energy; relative to the pair in contact; products in contact; ±0.4 kcal/mol)

C=C/C=[CH:1]\[SiH3].[NH4+:2] → C=C[CH+][CH2:1][SiH3].[NH3:2] (hydrogen transfer between molecules): broken N2–H3; formed C1–H3; reaction energy 11.3 kcal/mol